Computed reactions, easiest found (electronic energies, gas phase; products apart; closed-shell steps only; from a machine-learned potential, ±0.02 eV)

Reactant: CC(=O)C(CO)Cc1cccs1
Product: C/C(O)=C\Cc1cccs1.C=O
Barrier: 1.80 eV
Reaction energy: 1.41 eV

Reactant: CC(=O)C(CO)Cc1cccs1
Product: O=C1C[C@@H]2C=C[C@@H](C[C@@H]1CO)S2
Barrier: 4.36 eV
Reaction energy: 3.36 eV

Reactant: CC(=O)C(CO)Cc1cccs1
Product: C[C@@]12OC(=C[C@@H]3S[C@@H]31)C[C@@H]2CO
Barrier: 5.40 eV
Reaction energy: 2.23 eV

Reactant: CC(CCl)CC=N
Product: C=C(C)CC=N.Cl
Barrier: 2.67 eV
Reaction energy: 0.77 eV

Reactant: CC(CCl)CC=N
Product: C/C=C/Cl.C=CN
Barrier: 2.76 eV
Reaction energy: 1.17 eV

Reactant: CC(CCl)CC=N
Product: C=CCCl.C=CN
Barrier: 2.83 eV
Reaction energy: 1.24 eV

Reactant: CC(CCl)CC=N
Product: CCC(Cl)CC=N
Barrier: 3.26 eV
Reaction energy: -0.04 eV

Reactant: CC(CCl)CC=N
Product: C#N.CC(C)CCl
Barrier: 4.49 eV
Reaction energy: 0.36 eV

Reactant: C=C(S)C#CC(=O)CC
Product: C=C.C=C(S)C=C=C=O
Barrier: 2.42 eV
Reaction energy: 1.20 eV

Reactant: C=C(S)C#CC(=O)CC
Product: C=C1S/C1=C/C(=O)CC
Barrier: 2.70 eV
Reaction energy: -0.24 eV

Reactant: CSCC(CO)SC
Product: C=C(CSC)SC.O
Barrier: 3.06 eV
Reaction energy: 0.49 eV

Reactant: CSCC(CO)SC
Product: C=O.CSCCSC
Barrier: 4.16 eV
Reaction energy: 0.87 eV